Calculated relative energies of isomers, eV (gas phase, no zero-point energy; best shapes found; from a machine-learned potential, ±0.03 eV)

CCCSC(=O)/C=N/O  0.00
CCCS/C(O)=C/N=O  0.96
CCCSC(O)=C=NO  1.67